Isomers by computed energy, kJ/mol (gas phase, electronic energies; best shapes found; machine-learned potential, ±3 kJ/mol)

isomer,energy
C=C[C@H](O)C#CP1SC[C@H]1C,0
C=C[C@@H]1O/C1=C/P1SC[C@H]1C,7
C=CCSP=C=CC(O)C=C,28